Computed reactions and their energies (gas phase, no zero-point energy; products apart; from a machine-learned potential, ±0.6 kcal/mol)

# O=CCSCCCO

| product | reaction energy (kcal/mol) |
|---|---|
| C=CO.OCCC=S | 28.2 |
| O/C=C/SCCCO | 8.3 |
| C=CCO.O=CCS | 25.0 |
| O=CCCSCC=O.[H][H] | 26.4 |
| C=O.CCSCC=O | 18.3 |